Loss of water, calculated reaction energy and barrier (gas phase, no zero-point energy; products apart; closed-shell steps only; machine-learned potential, ±0.6 kcal/mol)

reaction energy, barrier in kcal/mol
CSC(O)NO → CS/C=N/O.O: 1.9, 57.0
C=C=C[C@@H](C=O)[C@@](C)(O)PC → C=C=CC(C=O)C(=C)PC.O: 13.9, 70.3
O/C=C1\NNCC1(O)S → O.O=CC1=C(S)CNN1: 4.1, 71.5
CCC(C)(O)CSOO → C/C=C(/C)CSOO.O: 15.5, 74.5